Isomers, calculated energies in kJ/mol (gas phase, no zero-point energy; best shapes found; ±3 kJ/mol)

| isomer | energy |
|---|---|
| C=C1CCCN=C1C | 0 |
| CC1=C(C)N=CCC1 | 1 |
| CC1=NC[C@H]2C[C@@]12C | 26 |
| C=C1CCCNC1=C | 32 |
| C=CC(=C)C(C)N=C | 112 |

| isomer | energy |
|---|---|
| C[C@]1(O)CC(=O)[C@](C)(N)C1 | 0 |
| CC(=O)CC(C)(N)C(C)=O | 7 |
| C=C1O[C@](C)(O)C[C@]1(C)N | 27 |
| C=C(OC(C)=O)C(C)(C)N | 39 |
| C=C(O)C(C)(N)CC(C)=O | 50 |
| C=C1C[C@](C)(N)[C@H](O)CO1 | 84 |
| C=C(C)OC/C(O)=C(/C)N | 145 |

| isomer | energy |
|---|---|
| C=C[C@H]1P2S[C@@]12C=C | 0 |
| C=C=CC1(C=C)PS1 | 53 |
| C#C[C@H]1[C@@H](C)[C@]12PS2 | 96 |

| isomer | energy |
|---|---|
| B/C(=C\OC)C(=N)CN | 0 |
| BC(=C\OC)/C(N)=C\N | 15 |
| B=C(COC)C(=N)CN | 110 |
| B[C@]1(COC)C(=N)[C@@H]1N | 110 |